Easiest computed reactions found for O=CC1=CC(=O)C=CC1=O, by partner (gas phase, electronic energies; relative to separate molecules)

| partner | products | barrier (kcal/mol) | reaction energy (kcal/mol) |
|---|---|---|---|
| methylenetrimethylphosphorane | CP1(C)(C)CC(C2=CC(=O)C=CC2=O)O1 | -8.0 ± 1.1 | -35.6 ± 1.1 |
| hydrogen bromide | O=C1C=CC(=O)C(Br)/C1=C\O | 9.4 ± 0.8 | -11.7 ± 0.8 |
| cyclopentadiene | O=CC1=CC(=O)[C@H]2[C@@H](C1=O)[C@@H]1C=C[C@H]2C1 | 11.8 ± 0.6 | -24.4 ± 0.6 |
| hydroxylamine | NOC1C(=O)C=CC(=O)/C1=C/O | 18.1 ± 0.9 | -11.6 ± 0.8 |
| methylamine | CNC1(O)C=CC(=O)C=C1C=O | 28.0 ± 0.9 | -11.8 ± 0.8 |
| ethanol | CCO[C@H]1C(=O)C=CC(=O)[C@@H]1C=O | 35.0 ± 0.6 | -9.7 ± 0.5 |
| acetic acid | CC(=O)OC1(C=O)CC(=O)C=CC1=O | 37.5 ± 0.6 | -6.5 ± 0.6 |